Addition, calculated reaction energy (gas phase, electronic energies; relative to separate molecules; closed-shell steps only; machine-learned potential)

reaction energy in kcal/mol
BC(=C)C(C)F.C#CCC=O → B[C@](C)(C=C=CC=O)[C@H](C)F: -26.3 ± 0.8
C=C1CON1S.N=C(S)NCN → CC1(NC(=S)NCN)CON1S: -33.1 ± 0.8
CC1=C(F)OC1.N/C=C1/OC1=O → C[C@H]1CO[C@]1(F)[C@@]1(C=N)OC1=O: -47.7 ± 0.9
C=C(F)C1=NC1.CC1C=C(Cl)N1 → C[C@H]1N=C(Cl)[C@@H]1[C@@](C)(F)C1=NC1: -38.1 ± 0.8
C/C(S)=C\P.O=C1CC=C1Cl → C[C@](S)(C=P)[C@H]1CC(=O)[C@@H]1Cl: -23.0 ± 0.8
C=C1CCPC1.C=CC1(Br)CO1 → C[C@H](CC1=CCPC1)[C@@]1(Br)CO1: -30.6 ± 0.8
C=C(Br)CNN.SC1=NC1Br → NNC[C@H](Br)C[C@@]1(S)N=C1Br: -20.8 ± 0.8
C=C1CON1S.N=C(S)NCN → NCNC(=S)NCC1CON1S: -30.3 ± 0.8
C/N=C(\Cl)ON.N=CC(O)S → C=N[C@](Cl)(NC[C@@H](O)S)ON: -10.0 ± 0.8
N#CCOC=O.NSN1C=CC1 → NSN1CC(N=C=COC=O)C1: 1.0 ± 0.8
C=C=O.[NH2+]=C=C=[Si-]F → C#CO/C(C=[NH2+])=[Si-]\F: 8.6 ± 0.6
CC1=C(F)OC1.N/C=C1/OC1=O → C[C@H]1CO[C@]1(F)N/C=C1/OC1=O: -37.2 ± 0.8
C#CCSC.CC1(O)CON1 → C=C(CSC)OC1(C)CON1: -28.6 ± 0.8
NP(F)C(=O)N1OS1.ONC1=C(Cl)N=NN=C1 → O=C(N1OS1)P(F)N[C@H]1N=NN=C(Cl)[C@@H]1NO: 11.9 ± 1.2
C=C1SPS1.NNC(N)PO → NC(PO)N(N)CC1SPS1: -16.4 ± 0.8